Lowest calculated barriers found (gas phase, electronic energies; products apart; ±0.03 eV)

Start: CC(C)C1=NCC1(O)S

| product | barrier (eV) | reaction energy (eV) |
|---|---|---|
| CC(C)C1=NCC1=S.O | 1.76 | +0.40 |
| C=N/C(=C(\O)S)C(C)C | 1.85 | -0.17 |
| CC(C)C1=NCC1=O.S | 1.98 | +0.34 |
| CC(C)[C@]12NC[C@@]1(O)S2 | 2.32 | +0.11 |
| C/N=C(\C(O)=S)C(C)C | 2.55 | -0.68 |
| CC(C)/C=N/CC(O)=S | 2.92 | -0.78 |
| CC(C)[C@]12NC[C@@]1(S)O2 | 3.11 | +0.72 |
| CC(C)=C1NCC1(O)S | 3.42 | +0.12 |

Start: CC/C(C)=C\SC(O)CC

| product | barrier (eV) | reaction energy (eV) |
|---|---|---|
| CCC(C)C=S.CCC=O | 1.65 | +0.68 |
| CC/C(C)=C\S.CCC=O | 2.09 | +0.63 |
| C/C=C/S/C=C(/C)CC.O | 3.01 | +0.61 |